Isomers by computed energy, kcal/mol (electronic energies, gas phase; best shapes found; machine-learned potential, ±0.6 kcal/mol)

isomer,energy
S=C1CC=C(CCl)N1,0.0
S=C1CC=NC1CCl,12.7
[S-]C1=C(CCl)[NH+]=CC1,25.2
NC1(CCl)C=CC1=S,34.8
S=C1C[C@H]2N[C@@]12CCl,46.6
SC1=C[C@H]2N[C@@]12CCl,68.0
S[C@@]12C[C@H]3N1[C@]32CCl,70.1

---

isomer,energy
NSC(C=S)OC=O,0.0
NSC1OCOC1=S,0.4
NSC1=CSC(O)O1,0.7
O[C@H]1NS[C@H](C=S)O1,4.5
NS/C=C/SOC=O,8.5